Computed reactions and their energies (electronic energies, gas phase; relative to the pair in contact; products in contact; ±0.8 kcal/mol)

reactant: C#CCC(=O)Cl.[C-]#N
product: [C-]#[N+]C(=O)CC#C.[Cl-]
reaction energy: -6.8 kcal/mol

reactant: C#CCC(=O)Cl.[C-]#N
product: C#N.[C-]#CCC(=O)Cl
reaction energy: 10.7 kcal/mol

reactant: C#CCC(=O)Cl.[C-]#N
product: C#CCC#N.[C-]#[O+].[Cl-]
reaction energy: -25.4 kcal/mol

reactant: C#CCC(=O)Cl.[C-]#N
product: C#CC[C-](Cl)OC#N
reaction energy: 35.9 kcal/mol

reactant: O=C(Cl)Cc1cccs1.[C-]#N
product: C#N.[O-]/C(Cl)=C/c1cccs1
reaction energy: -6.8 kcal/mol

reactant: O=C(Cl)Cc1cccs1.[C-]#N
product: N#CC1[CH-]C=C(CC(=O)Cl)S1
reaction energy: 21.2 kcal/mol

reactant: O=C(Cl)Cc1ccc(F)cc1.[C-]#N
product: C#N.[O-]/C(Cl)=C\c1ccc(F)cc1
reaction energy: -10.5 kcal/mol

reactant: O=C(Cl)Cc1ccc(F)cc1.[C-]#N
product: N#CC1C=C(CC(=O)Cl)[CH-]C=C1F
reaction energy: 26.2 kcal/mol

reactant: O=C(Cl)Cc1ccc(F)cc1.[C-]#N
product: N#CC1(CC(=O)Cl)C=C[C-](F)C=C1
reaction energy: 27.5 kcal/mol

reactant: Nc1ccc(CC(=O)Cl)cc1.[CH2-]C#N
product: N#CCC1C=C(N)[CH-]C=C1CC(=O)Cl
reaction energy: 3.0 kcal/mol

reactant: Nc1ccc(CC(=O)Cl)cc1.[CH2-]C#N
product: N#CCCC(=O)c1ccc(N)cc1.[Cl-]
reaction energy: -54.6 kcal/mol

reactant: O=C(Cl)CO.[CH2-]C#N
product: N#CCC(=O)CO.[Cl-]
reaction energy: -50.1 kcal/mol

reactant: O=C(Cl)CCc1ccccc1.[CH2-]C#N
product: CC#N.O=C=CCc1ccccc1.[Cl-]
reaction energy: -22.9 kcal/mol

reactant: O=C(Cl)CCc1ccccc1.[CH2-]C#N
product: N#CCC1C=C[CH-]C(CCC(=O)Cl)=C1
reaction energy: 10.7 kcal/mol

reactant: O=C(Cl)Cc1ccc(Cl)cc1.[CH2-]C#N
product: N#CCC1C=C(Cl)[CH-]C=C1CC(=O)Cl
reaction energy: -0.3 kcal/mol

reactant: CC(=O)CCC(=O)Cl.[CH2-]C#N
product: CC#N.CC(=O)C/C=C(\[O-])Cl
reaction energy: -19.1 kcal/mol

reactant: CC(=O)CCC(=O)Cl.[CH2-]C#N
product: CC([O-])(CC#N)CCC(=O)Cl
reaction energy: -14.2 kcal/mol

reactant: CC(=O)CCC(=O)Cl.[CH2-]C#N
product: C/C([O-])=C/CC(=O)Cl.CC#N
reaction energy: -13.9 kcal/mol

reactant: CC(=O)CCC(=O)Cl.[CH2-]C#N
product: C=C1CCC(=O)O1.CC#N.[Cl-]
reaction energy: -38.4 kcal/mol